[1,2] shift of a group, calculated (electronic energies, gas phase; closed-shell steps only; ±0.6 kcal/mol)

reaction energy in kcal/mol
C[C@@H]1C[C@H](C)SS[C@]1(C)F → CC1CC(C)C(C)(F)S1=S: 12.2
CCC(C)(C)C/C(Br)=N/N → CCC(C)(C)CN(N)[C]Br: 40.4
CC(C)(N)N(O)P → CC(C)(N)N=[PH2]O: -46.5
CC1C=NCSS1 → CC1C=NCS1=S: 9.6
C[C@@]12CC=C[C@@H]1SO2 → CC12CC=CC1S2=O: -3.9
CCPCCN(O)P → CCPCCN=[PH2]O: -43.0
CSC(C)(Cl)N=N → C/C(=N\[NH-])[S+](C)Cl: 22.9